[R]C1C=CCC1 with hydroxylamine (addition): calculated barriers for 6 substituents R (electronic energies, gas phase; relative to separate molecules; closed-shell steps only; lowest routes found; ±0.6 kcal/mol)

R = silyl: NO.[SiH3]C1C=CCC1 → ON[C@@H]1CCC[C@@H]1[SiH3]

barrier, reaction energy (kcal/mol)
methylthio: 48.8, -19.7
silyl: 50.1, -20.6
ethyl: 50.8, -18.9
oxiranyl: 50.9, -19.3
isopropyl: 52.6, -18.8
chloro: 55.1, -19.5